Isomers, calculated energies in kcal/mol (gas phase, no zero-point energy; best shapes found; ±0.7 kcal/mol)

| isomer | energy |
|---|---|
| CC(Cl)/C(S)=C\C=O | 0 |
| C=C(S)C(C)(Cl)C=O | 4 |
| C/C(Cl)=C(S)\C=C/O | 5 |
| C/C(Cl)=C(S)/C=C/O | 6 |
| C[C@]1(Cl)C(S)=C[C@H]1O | 12 |

---

| isomer | energy |
|---|---|
| C=C(CO)O/N=C\C(Cl)CO | 0 |
| C=C(CO)ON[C@H]1OC[C@@H]1Cl | 18 |
| C[C@]1(ON[C@H]2OC[C@@H]2Cl)CO1 | 22 |

---

| isomer | energy |
|---|---|
| C=C(OC)/C(O)=C(\C)Br | 0 |
| COC1=C(O)C(C)(Br)C1 | 4 |
| C=C(Br)/C(O)=C(\C)OC | 5 |

---

| isomer | energy |
|---|---|
| C=C(SCC)C(S)(Cl)C(=O)F | 0 |
| C=C(SCC)C(F)(S)C(=O)Cl | 5 |
| C=C(SCC)C(=O)C(F)(S)Cl | 12 |
| C=C(SCC)[C@]1(S)O[C@@]1(F)Cl | 26 |
| CC/[S+]=C(/C)C(=S)C([O-])(F)Cl | 39 |